Lowest calculated barriers found (gas phase, no zero-point energy; reactants and products apart; from a machine-learned potential)

Reactant: CCC[C@H](C)[C@@H](N)S
Product: CCC[C@H](C)[C@@H]([NH3+])[S-]
Reaction energy: 22.0 ± 0.6 kcal/mol
Barrier: 31.4 ± 0.6 kcal/mol

Reactant: CCC[C@H](C)[C@@H](N)S
Product: CCCCC.NC=S
Reaction energy: 7.0 ± 0.6 kcal/mol
Barrier: 74.9 ± 0.6 kcal/mol

Reactant: CN(C)C/C=[NH+]/[BH2-]O
Product: BNC(O)CN(C)C
Reaction energy: -0.7 ± 0.6 kcal/mol
Barrier: 32.7 ± 0.6 kcal/mol

Reactant: CN(C)C/C=[NH+]/[BH2-]O
Product: CN(C)CC1[NH2+][BH-]1O
Reaction energy: -8.0 ± 0.6 kcal/mol
Barrier: 48.1 ± 0.6 kcal/mol

Reactant: CN(C)C/C=[NH+]/[BH2-]O
Product: BNC1CN(C)C1.O
Reaction energy: 17.8 ± 0.6 kcal/mol
Barrier: 54.0 ± 0.6 kcal/mol

Reactant: CC1=C(CP)N(N)CC1
Product: C[C@H]1CCN(N)[C@@]12CP2
Reaction energy: 4.2 ± 0.6 kcal/mol
Barrier: 47.2 ± 0.6 kcal/mol

Reactant: CC1=C(CP)N(N)CC1
Product: CC1=CCN=C1CP.N
Reaction energy: -16.7 ± 0.6 kcal/mol
Barrier: 52.3 ± 2.1 kcal/mol

Reactant: CC1=C(CP)N(N)CC1
Product: CC12CC[NH+](N)[C-]1CP2
Reaction energy: 56.6 ± 0.7 kcal/mol
Barrier: 75.2 ± 0.9 kcal/mol

Reactant: CNPCC=C=C(C)C(C)C
Product: C=C/C=C(/C)C(C)C.CN=P
Reaction energy: 18.1 ± 0.8 kcal/mol
Barrier: 37.8 ± 0.8 kcal/mol

Reactant: C/C=C1/[C@@H]2C[C@H]12.C[C@H]1S[C@@H]1O
Product: C[C@@H](O[C@H]1S[C@@H]1C)[C@H]1[C@H]2C[C@H]21
Reaction energy: -21.0 ± 0.8 kcal/mol
Barrier: 50.9 ± 0.8 kcal/mol

Reactant: CS/N=C\N.C[C-]1[S+]2NC12Br
Product: CSN(C=N)[C@]1(Br)NS[C@H]1C
Reaction energy: -15.8 ± 0.8 kcal/mol
Barrier: 37.1 ± 0.9 kcal/mol

Reactant: CS/N=C\N.C[C-]1[S+]2NC12Br
Product: CS/N=C\N[C@]1(C)SN[C@H]1Br
Reaction energy: -13.1 ± 0.8 kcal/mol
Barrier: 55.0 ± 2.2 kcal/mol